Substitution at carbon, calculated barrier and reaction energy (gas phase, electronic energies; relative to the pair in contact; products in contact; closed-shell steps only; from a machine-learned potential)

barrier, reaction energy in kcal/mol
NC(=O)COC(F)(F)F.[C-]#N | N#CCC(N)=O.[O-]C(F)(F)F | 24.0 ± 0.8 | -39.1 ± 0.8
CC(=O)N[N+](=O)[O-].[Cl-] | CC(=O)Cl.N=[N+]([O-])[O-] | 31.2 ± 0.6 | 29.3 ± 0.6
CS(=O)(=O)CC(N)=O.[C-]#N | CS(=O)[O-].N#CCC(N)=O | 35.9 ± 0.7 | -20.8 ± 0.7
NC(=O)COc1ccccc1.[Cl-] | NC(=O)CCl.[O-]c1ccccc1 | 42.2 ± 0.8 | 18.0 ± 0.8
C=[O+]C.COCC(N)=O | C=O.COCC(=[NH2+])OC | 47.2 ± 0.7 | -15.6 ± 0.6
C=[O+]C.CC(=O)NC#N | C=O.C[N+]#CNC(C)=O | 50.3 ± 0.7 | -6.9 ± 0.6
CC(=O)CNC(C)=O.[Br-] | CC(=N)[O-].CC(=O)CBr | 83.3 ± 0.6 | 47.1 ± 0.7
NC(=O)Cc1ccccc1.[Br-] | Brc1ccccc1.C=C(N)[O-] | 88.2 ± 0.9 | 73.2 ± 0.9
CNC(C)=O.[Cl-] | CC(=N)[O-].CCl | 94.2 ± 0.4 | 48.0 ± 0.4
CC(=O)CCC(N)=O.[Br-] | C=C(N)[O-].CC(=O)CBr | 95.2 ± 2.1 | 67.4 ± 0.7